Easiest reactions found, calculated (gas phase, electronic energies; reactants and products apart; machine-learned potential, ±0.6 kcal/mol)

C1=NCCC1.C=C=C/C=N\C
  C#C[C@H](/C=N\C)[C@H]1CCCN1   activation energy 27 kcal/mol; reaction energy -10 kcal/mol

* * *

C[C@H]1CPS[C@](O)(Cl)O1
  CC1CPSC(=O)O1.Cl   activation energy 18 kcal/mol; reaction energy -2 kcal/mol
  CC(CPS)OC(=O)Cl   activation energy 42 kcal/mol; reaction energy -6 kcal/mol
  CC(O)CPSC(=O)Cl   activation energy 50 kcal/mol; reaction energy -3 kcal/mol